Isomers by computed energy, kcal/mol (gas phase, no zero-point energy; best shapes found; machine-learned potential, ±0.5 kcal/mol)

C/C(O)=N\C#N  0.0
C/C(C#N)=N\O  37.1
C/C(C#N)=[NH+]\[O-]  45.4
CC(C#N)N=O  55.8
C[C]N(O)C#N  97.8

CO/C=N/C(C)=O  0.0
COC1COC=N1  12.9
COC1N=CCO1  16.9
CO/C=N/CC=O  17.6
COC/N=C\C=O  33.0
CO/C=N/C1CO1  34.8

O/N=C1\C=N[SiH2]C1  0.0
N#C/C(C[SiH3])=N\O  16.5
N#C/C(=C/[SiH3])NO  28.5
N#C/C(C[SiH3])=[NH+]\[O-]  28.6
N=C=C(C[SiH3])N=O  50.2

N=C(O)CCl  0.0
O/N=C\CCl  41.3
[O-]/[NH+]=C\CCl  51.6
O=NCCCl  56.5
C=CN(O)Cl  75.9
ON[C]CCl  77.7